Lowest calculated barriers found (electronic energies, gas phase; products apart; closed-shell steps only; machine-learned potential, ±0.04 eV)

CO/C(CCO)=N/CCCO

| product | reaction energy (eV) | barrier (eV) | kind |
|---|---|---|---|
| C=CO.C=NC(CCO)OC | 1.38 | 2.91 |  |
| C=C/C(=N\CCCO)OC.O | 0.50 | 3.00 | loss of water |
| C=O.OCC[C]NCCCO | 2.49 | 3.52 | loss of formaldehyde |
| C=O.CO/C(C)=N/CCCO | 0.62 | 4.05 | loss of formaldehyde |

C/N=C(\C[N+](=O)[O-])OC

| product | reaction energy (eV) | barrier (eV) | kind |
|---|---|---|---|
| C/N=C(\CON=O)OC | 0.07 | 2.80 | [1,2] shift of a group |
| C=[N+]([O-])O/C(=N\C)OC | 0.80 | 3.05 | [1,3] shift of a group |
| C=[N+]([O-])OC.CN=C=O | 0.64 | 3.81 |  |

COC/C(=N\CC(=O)OC)OC

| product | reaction energy (eV) | barrier (eV) | kind |
|---|---|---|---|
| C=C(NCC(=O)OC)OC.C=O | 0.69 | 2.87 | loss of formaldehyde |
| C=C(/N=C\C(=O)OC)OC.CO | 1.16 | 2.92 | loss of methanol |
| COC/C(=N\C=C(\O)OC)OC | 1.10 | 3.10 | [1,3] hydrogen shift |
| COC/C(=[NH+]\C=C(/[O-])OC)OC | 1.22 | 3.19 | [1,2] hydrogen shift |
| CO.COC/C(=N\C=C=O)OC | 1.85 | 3.42 | loss of methanol |

CO/C(CB(O)O)=N\COC(F)(F)F

| product | reaction energy (eV) | barrier (eV) | kind |
|---|---|---|---|
| C=C=NCOC(F)(F)F.COB(O)O | 0.22 | 1.60 |  |
| C.O=C(CB(O)O)/N=C/OC(F)(F)F | -0.37 | 2.93 | loss of methane |
| CO.OB(O)C=C=NCOC(F)(F)F | 1.14 | 3.01 | loss of methanol |
| C=O.OB(O)C/C=N/COC(F)(F)F | 0.81 | 3.48 | loss of formaldehyde |

CO/C(CCC#N)=N\Cc1ccc(C#N)cc1

| product | reaction energy (eV) | barrier (eV) | kind |
|---|---|---|---|
| C.N#CCCC(=O)/N=C/c1ccc(C#N)cc1 | -0.23 | 2.91 | loss of methane |

CO/C(CCCO)=N\CC(=O)O

| product | reaction energy (eV) | barrier (eV) | kind |
|---|---|---|---|
| C.O=C(O)/C=N/C(=O)CCCO | 0.08 | 3.24 | loss of methane |

CO/C(CC(F)F)=N\CC(F)(F)F

| product | reaction energy (eV) | barrier (eV) | kind |
|---|---|---|---|
| CO/C(=C/C(F)F)NCC(F)(F)F | 0.33 | 2.64 | [1,3] hydrogen shift |
| COC(/C=C/F)=N\CC(F)(F)F.F | 1.04 | 2.85 | loss of hydrogen fluoride |
| C.O=C(CC(F)F)/N=C/C(F)(F)F | 0.28 | 3.01 | loss of methane |
| CO/C(CC(F)F)=N\C=C(F)F.F | 1.30 | 3.26 | loss of hydrogen fluoride |
| CO/C(=N\CC(F)(F)F)C(F)CF | 0.47 | 4.57 |  |

C/N=C(\CCC(=O)O)OC

| product | reaction energy (eV) | barrier (eV) | kind |
|---|---|---|---|
| CNC1(OC)CCC(=O)O1 | -0.03 | 1.63 |  |
| C=N[C@@]1(OC)CC[C@H](O)O1 | 1.02 | 2.95 |  |
| C/N=C(\CC=C(O)O)OC | 1.14 | 3.31 | [1,3] hydrogen shift |
| CC/C(=N\C)OC.O=C=O | -0.19 | 3.37 | loss of carbon dioxide |
| C/N=C(\CC=C=O)OC.O | 1.71 | 3.55 | loss of water |